Calculated reactions and barriers (gas phase, no zero-point energy; machine-learned potential, ±0.6 kcal/mol)

reactant: CN=C=C(C)[CH:1]1C=C[CH2:2]1
product: CN=C=C(C)/[CH:1]=C/C=[CH2:2]
bonds: broken C1-C2
barrier: 28 kcal/mol
reaction energy: -17 kcal/mol

reactant: CN=[C:1]=[C:2](C)C1[CH:3]=C[CH2:4]1
product: C/N=[CH:1]/[C@@:2]1(C)[C@@H]2[C@H:3]1C=[CH:4]2
bonds: broken C4-H5; formed C1-H5, C2-C3
barrier: 51 kcal/mol
reaction energy: +9 kcal/mol

reactant: CN=[C:1]=C(C1C[CH:4]=[CH:3]1)[CH3:2]
product: C/N=[C:1]1/C(=[CH2:2])[C@H]2C[C@@H:4]1[CH2:3]2
bonds: broken C2-H5; formed C1-C4, C3-H5
barrier: 68 kcal/mol
reaction energy: -21 kcal/mol

reactant: CC(C1C[CH:4]=[CH:3]1)=[C:2]=N[CH3:1]
product: CC1=[C:2](N=[CH2:1])[C@@H:4]2C[C@H]1[CH2:3]2
bonds: broken C1-H5; formed C2-C4, C3-H5
barrier: 71 kcal/mol
reaction energy: -12 kcal/mol